Computed reactions, easiest found (gas phase, electronic energies; closed-shell steps only; ±0.6 kcal/mol)

Start: N[SiH2]C[C@@H]1CNC[C@H]1N
- CNCC(C=N)C[SiH2]N: ΔE = 14.4 kcal/mol, Ea = 101.0 kcal/mol